Lowest calculated barriers found (gas phase, no zero-point energy; products apart, ions in contact; ±0.4 kcal/mol)

product, reaction energy, barrier (kcal/mol)

Reactions of OC1NCSN1
NSCNC=O	-10.7	36.6
C1=NSCN1.O	3.6	44.8
C1=NCSN1.O	8.1	48.0
O=C1NCSN1.[H][H]	7.7	80.8

Reactions of CC#CC[O+](COC)C(C)=O
CC#CCOC[O+](C)C(C)=O	-2.6	6.8
C=O.CC#CC[O+](C)C(C)=O	5.8	56.9